Computed reactions, easiest found (electronic energies, gas phase; reactants and products apart; closed-shell steps only; from a machine-learned potential, ±3 kJ/mol)

**N=C1OC1=C=O.NC1(F)NP1Cl**

| product | barrier (kJ/mol) | reaction energy (kJ/mol) | kind |
|---|---|---|---|
| N=C1O[C@@]12C(=O)N[C@@](N)(F)P2Cl | 27 | -329 |  |

---

**NC(O)=C=CC(=O)F**

| product | barrier (kJ/mol) | reaction energy (kJ/mol) | kind |
|---|---|---|---|
| NC(=O)/C=C/C(=O)F | 116 | -164 | [1,3] hydrogen shift |
| NC(=O)C1=CC1(O)F | 149 | 49 |  |
| N.O=C=C=CC(=O)F | 166 | 69 | loss of ammonia |
| N=C(O)/C=C\C(=O)F | 190 | -102 | [1,3] hydrogen shift |
| N=C(O)C1=CC1(O)F | 205 | 97 |  |
| F.NC(O)=C=C=C=O | 270 | 175 | loss of hydrogen fluoride |

---

**C[C@@]1(O)CC(=O)C[C@H]1Br**

| product | barrier (kJ/mol) | reaction energy (kJ/mol) | kind |
|---|---|---|---|
| C=C(O)CC(Br)C(C)=O | 211 | 61 |  |
| CC1=CC(=O)CC1Br.O | 254 | 33 | loss of water |
| C[C@@]12C[C@@](O)(C[C@H]1Br)O2 | 287 | 89 |  |
| C[C@@]1(O)CC(O)=C[C@H]1Br | 315 | 43 | [1,3] hydrogen shift |
| CC(=O)CC(Br)C(C)=O | 364 | 18 |  |
| CC(=O)CC(=O)CCBr | 365 | 25 |  |
| C[C@@H](Br)[C@](C)(O)C=C=O | 380 | 86 |  |

---

**CO/C(F)=N\P(F)Br**

| product | barrier (kJ/mol) | reaction energy (kJ/mol) | kind |
|---|---|---|---|
| COC(F)(F)/N=P/Br | 219 | 112 | [1,3] shift of a group |
| CBr.O=C(F)/N=P/F | 281 | 84 | loss of bromomethane |
| CF.O=C=NP(F)Br | 289 | -18 | loss of fluoromethane |

---

**BN(/C=C(\CC)OC)C(C)=N**

| product | barrier (kJ/mol) | reaction energy (kJ/mol) | kind |
|---|---|---|---|
| B/N=C\C(=C\C)OC.CC=N | 316 | 138 |  |
| B/N=C/C(CC)OC.C=C=N | 328 | 174 |  |
| BN1C(C)=N[C@@H]1[C@H](CC)OC | 376 | 36 |  |
| BN(C#N)/C=C(\CC)OC.C | 469 | 73 | loss of methane |

---

**CC(C)=C(C#N)C#CC=O**

| product | barrier (kJ/mol) | reaction energy (kJ/mol) | kind |
|---|---|---|---|
| C=C(C)C(=C=CC=O)C#N | 201 | -3 | [1,5] hydrogen shift |
| C=C(C)C(=C=N)C#CC=O | 266 | 106 | [1,5] hydrogen shift |
| CC(C)C(=C=C=C=O)C#N | 269 | 30 | [1,5] hydrogen shift |
| C#CC(C#N)=C(C)C.[C-]#[O+] | 301 | 0 | loss of carbon monoxide |